Isomers, calculated energies in kJ/mol (gas phase, no zero-point energy; best shapes found; ±2 kJ/mol)

isomer,energy
O=CC1=CSCCC1,0
C=CC/C(C=O)=C\S,96
C=CCC(C=O)C=S,133
O/C=C1/[CH-][S+]=CCC1,179